Easiest reactions found, calculated (gas phase, electronic energies; relative to separate molecules; products apart, ions in contact; closed-shell steps only; machine-learned potential)

**CNC(=N)C(C)(C)C(C)Cl**
1. C=CC(C)(C)C(=[NH2+])NC.[Cl-]; activation energy 46.4 ± 0.7 kcal/mol, ΔE 34.9 ± 0.7 kcal/mol
2. CC(Cl)C(C)(C)C#N.CN; activation energy 66.2 ± 0.7 kcal/mol, ΔE 13.2 ± 0.7 kcal/mol
3. CC(C)C(C)Cl.CN=C=N; activation energy 97.1 ± 0.7 kcal/mol, ΔE 23.0 ± 0.7 kcal/mol
4. CC(C)C(C)Cl.CNC#N; activation energy 105.1 ± 0.7 kcal/mol, ΔE 19.3 ± 0.7 kcal/mol

**CCON1C[C@H]2OC[C@]21OC**
1. CCO.CO[C@@]12CO[C@@H]1C=N2; activation energy 60.7 ± 0.8 kcal/mol, ΔE -11.3 ± 0.8 kcal/mol
2. C=O.CCON1CC=C1OC; activation energy 65.2 ± 2.2 kcal/mol, ΔE 12.5 ± 0.8 kcal/mol
3. CCON1C=CC1(CO)OC; activation energy 67.8 ± 0.8 kcal/mol, ΔE -6.6 ± 0.8 kcal/mol
4. CCON1CC2OC=C21.CO; activation energy 87.0 ± 0.8 kcal/mol, ΔE 56.5 ± 0.8 kcal/mol

**C/C(C=S)=C\O.N/C=C(/O)PCl**
1. C/C(=C\O)CSC(N)C(=O)PCl; activation energy 15.3 ± 0.8 kcal/mol, ΔE -22.4 ± 0.8 kcal/mol
2. C[C@](C=S)(CO)[C@@H](N)C(=O)PCl; activation energy 24.4 ± 0.8 kcal/mol, ΔE -21.2 ± 0.8 kcal/mol
3. C/C(=C\O)[C@H](S)[C@](O)(C=N)PCl; activation energy 25.1 ± 0.8 kcal/mol, ΔE -17.1 ± 0.8 kcal/mol

**C=NC(=S)C(C)(N)CO**
1. CC(N)(CO)C1=NCS1; activation energy 21.1 ± 0.6 kcal/mol, ΔE -3.3 ± 0.6 kcal/mol
2. CC(=N)CO.CN=C=S; activation energy 42.3 ± 0.6 kcal/mol, ΔE -0.2 ± 0.6 kcal/mol
3. C=C(N)CO.CN=C=S; activation energy 45.1 ± 0.6 kcal/mol, ΔE 5.5 ± 0.6 kcal/mol
4. CC1(N)COCNC1=S; activation energy 56.2 ± 0.6 kcal/mol, ΔE -19.8 ± 0.7 kcal/mol

**C=C(F)C=N.OC1=CCNO1**
1. C=C(F)[C@H](N)[C@@H]1CNOC1=O; activation energy 6.8 ± 0.8 kcal/mol, ΔE -42.3 ± 0.8 kcal/mol
2. C[C@](F)(C=N)[C@H]1CNOC1=O; activation energy 20.7 ± 0.8 kcal/mol, ΔE -48.4 ± 0.8 kcal/mol
3. N=C[C@H](F)C[C@@H]1CNOC1=O; activation energy 25.5 ± 0.8 kcal/mol, ΔE -45.4 ± 0.8 kcal/mol
4. O[C@]12CC(F)=CN[C@H]1CNO2; activation energy 34.3 ± 0.8 kcal/mol, ΔE -37.8 ± 0.8 kcal/mol
5. N=C=C(F)CC1(O)CCNO1; activation energy 52.5 ± 0.8 kcal/mol, ΔE -12.7 ± 0.8 kcal/mol

**F/C=C/Br.ON1COCS1**
1. FC(CBr)ON1COCS1; activation energy 46.1 ± 0.7 kcal/mol, ΔE -30.4 ± 0.7 kcal/mol